Calculated reactions, lowest barriers found (gas phase, electronic energies; products apart; ±0.6 kcal/mol)

From CC(=O)NCC(C)=S
1. C/C([S-])=C/[NH+]=C(/C)O; ΔE 23.6 kcal/mol, barrier 30.9 kcal/mol  ([1,4] hydrogen shift)
2. C=C([S-])C/[NH+]=C(/C)O; ΔE 35.5 kcal/mol, barrier 36.7 kcal/mol  ([1,6] hydrogen shift)
3. CC1=NCC(C)(S)O1; ΔE 3.9 kcal/mol, barrier 43.6 kcal/mol
4. C=C1NCC(C)(S)O1; ΔE 20.0 kcal/mol, barrier 45.6 kcal/mol
5. CC(=S)C/N=C(\C)O; ΔE 14.6 kcal/mol, barrier 47.8 kcal/mol  ([1,3] hydrogen shift)
6. CC(=O)N1CC1(C)S; ΔE 23.1 kcal/mol, barrier 55.8 kcal/mol
7. CC(=O)N/C=C(\C)S; ΔE 3.6 kcal/mol, barrier 56.7 kcal/mol  ([1,3] hydrogen shift)
8. C=C(C)SOC(C)=N; ΔE 30.8 kcal/mol, barrier 60.4 kcal/mol  ([3,3] sigmatropic shift)
9. C=C(S)CNC(C)=O; ΔE 4.5 kcal/mol, barrier 62.3 kcal/mol  ([1,3] hydrogen shift)
10. C=C(O)NCC(C)=S; ΔE 28.0 kcal/mol, barrier 69.1 kcal/mol  ([1,3] hydrogen shift)
11. C.CC(=S)CN=C=O; ΔE 19.6 kcal/mol, barrier 88.3 kcal/mol  (loss of methane)